Substituent effects on [R]C#N with methanol (addition), calculated (gas phase, no zero-point energy; relative to separate molecules; lowest routes found; ±2 kJ/mol)

R = 4-methoxyphenyl: CO.COc1ccc(C#N)cc1 → COC(=N)c1ccc(OC)cc1

| R | barrier relative to R = H (kJ/mol) | reaction energy (kJ/mol) |
|---|---|---|
| dimethylphosphino | 0 | -31 |
| cyclobutyl | -4 | -47 |
| 4-methoxyphenyl | -7 | -52 |
| H | 0 | -62 |
| chloromethyl | -10 | -76 |
| propynyl | 5 | -48 |
| fluoro | -61 | -164 |
| fluoromethyl | -7 | -79 |
| carboxymethyl | -8 | -69 |
| bromo | -24 | -96 |
| chloro | -25 | -102 |
| 4-(trifluoromethyl)phenyl | -9 | -59 |
| 4-methylphenyl | -7 | -53 |
(R = H: 220 kJ/mol)